Lowest calculated barriers found (gas phase, electronic energies; reactants and products apart; closed-shell steps only; machine-learned potential, ±0.9 kcal/mol)

**CC(=O)OC(=O)CC=O.FB(F)F**
1. C/C(CC=O)=[O+]\[B-](F)(F)F.O=C=O; barrier 67.6 kcal/mol, ΔE -17.7 kcal/mol